Lowest calculated barriers found (gas phase, no zero-point energy; products apart; ±3 kJ/mol)

From C[C@@H](S)C(=O)[C@@](C)(N)Cl

| product | barrier (kJ/mol) | reaction energy (kJ/mol) | kind |
|---|---|---|---|
| CC(=N)C(=O)C(C)S.Cl | 132 | 66 | loss of hydrogen chloride |
| C=C(N)C(=O)C(C)S.Cl | 138 | 76 | loss of hydrogen chloride |
| C[C@H]1S[C@]1(O)[C@@](C)(N)Cl | 193 | 19 |  |
| CC(=N)C(=O)Cl.CCS | 295 | 81 |  |
| CC(N)Cl.CC1SC1=O | 316 | 108 |  |